Reactions found by calculation (gas phase, no zero-point energy; reactants and products apart; closed-shell steps only)

CN1[C:3]2=C(S)[CH:4]12.ClC1=[CH:1][C:2]12CS2>>CN1/[C:3](=[CH:1]\C(Cl)=[C:2]2\CS2)C(S)=[CH:4]1
broken C1–C2, C3–C4; formed C1–C3
barrier -1.0 ± 0.9 kcal/mol   reaction energy -109.2 ± 0.8 kcal/mol

CC(C)(N)[C:2](=C=C[CH3:1])[Cl:3]>>CC(C)(N)[C:2]#CC=[CH2:1].[ClH:3]
broken C1–H4, C2–Cl3; formed Cl3–H4
barrier 50.9 ± 0.7 kcal/mol   reaction energy 17.6 ± 0.6 kcal/mol

C[CH:1]=C=[C:2](Cl)[C:3](C)(C)[NH2:4]>>C[C:3](C)=[NH:4].C[CH2:1]C#[C:2]Cl
broken C2–C3, N4–H5; formed C1–H5
barrier 56.4 ± 0.7 kcal/mol   reaction energy 25.7 ± 0.6 kcal/mol

CC=C=[C:1](Cl)[C:2](C)(C)[NH2:3]>>CC=C=[CH:1]Cl.C[C:2](C)=[NH:3]
broken C1–C2, N3–H4; formed C1–H4
barrier 71.3 ± 0.6 kcal/mol   reaction energy 20.5 ± 0.6 kcal/mol

CC=C=C(Cl)[C:1](C)([CH3:2])[NH2:3]>>CC=C=C(Cl)[C:1](C)=[CH2:2].[NH3:3]
broken C1–N3, C2–H4; formed N3–H4
barrier 74.0 ± 0.6 kcal/mol   reaction energy 15.3 ± 0.6 kcal/mol

CC#C[C:1]1(NCC)N[S:2]1>>CC#C/[C:1](NCC)=[NH+]/[S-:2]
broken C1–S2
barrier 9.7 ± 0.6 kcal/mol   reaction energy -19.0 ± 0.6 kcal/mol

CC#C[C:1]1(NCC)N[S:2]1>>CC#C/[C:1](NCC)=[NH+]\[S-:2]
broken C1–S2
barrier 17.1 ± 0.6 kcal/mol   reaction energy -7.4 ± 0.6 kcal/mol

CCNC1(C#C[CH3:1])S[NH:2]1>>CCNC1([C-]=C=[CH2:1])S[NH2+:2]1
broken C1–H3; formed N2–H3
barrier 65.0 ± 0.6 kcal/mol   reaction energy 58.2 ± 0.6 kcal/mol

C[C:1]#[C:2]C1(N[CH2:3]C)N[S:4]1>>C[CH:1]1[C-:2]2C3(N[CH:3]1C)N[S+:4]32
broken C3–H5; formed C1–C3, C1–H5, C2–S4
barrier 66.1 ± 0.7 kcal/mol   reaction energy -14.6 ± 0.6 kcal/mol

CC1CCC(=[CH2:1])[NH:2]C1>>CC1CCC([CH3:1])=[N:2]C1
broken N2–H3; formed C1–H3
barrier 61.5 ± 0.6 kcal/mol   reaction energy -5.5 ± 0.6 kcal/mol

C[CH:2]1CCC(=[CH2:1])[NH:4][CH2:3]1>>C[C:2](CCC([CH3:1])=[NH:4])=[CH2:3]
broken C2–H5, C3–N4; formed C1–H5
barrier 70.9 ± 0.6 kcal/mol   reaction energy 10.0 ± 0.6 kcal/mol

C1C[C:2](=[CH2:1])NCC1[CH3:3]>>C1C[C@:2]2([CH3:1])NC[C@H]1[CH2:3]2
broken C3–H4; formed C1–H4, C2–C3
barrier 77.5 ± 2.1 kcal/mol   reaction energy -4.2 ± 0.6 kcal/mol

C=C1CC[CH:1](C)C[NH:2]1>>C=C1CC[C-:1](C)C[NH2+:2]1
broken C1–H3; formed N2–H3
barrier 81.0 ± 0.6 kcal/mol   reaction energy 78.2 ± 0.6 kcal/mol

C=C1CC[CH:1](C)[CH2:2][NH:3]1>>C=C(CC[CH2:1]C)[N:3]=[CH2:2]
broken C1–C2, N3–H4; formed C1–H4
barrier 111.0 ± 0.6 kcal/mol   reaction energy 20.5 ± 0.6 kcal/mol